Computed reactions and their energies (gas phase, no zero-point energy; products apart; machine-learned potential)

reactant: CN(C)/C=C\Br
product: [CH2-]/[N+](C)=C\CBr
reaction energy: 17.7 ± 0.4 kcal/mol

reactant: CN(C)/C=C\Br
product: CN(C)[C]CBr
reaction energy: 25.9 ± 0.4 kcal/mol

reactant: C=CN(C)CC
product: C/C=[N+](/C)[CH-]C
reaction energy: 29.1 ± 0.5 kcal/mol

reactant: C=CN(C)CC
product: C/C=N/C.C=C
reaction energy: 17.3 ± 0.4 kcal/mol

reactant: C=CN(C)CC
product: C/C=N\C.C=C
reaction energy: 20.9 ± 0.4 kcal/mol

reactant: C=CN(C)CC
product: C=C.C=CNC
reaction energy: 21.8 ± 0.4 kcal/mol

reactant: C=CN(C)CC
product: [CH2-]/[N+](C)=C\CC
reaction energy: 28.1 ± 0.4 kcal/mol

reactant: C=CN(C)CC
product: CN1CCCC1
reaction energy: -11.6 ± 0.4 kcal/mol

reactant: C=CN(C)Cc1ccc(C#N)cc1
product: C=C1C=CC(C#N)=CC1C/C=N/C
reaction energy: 20.9 ± 0.9 kcal/mol

reactant: C=CN(C)Cc1ccc(C#N)cc1
product: C=C[NH+](C)[CH-]c1ccc(C#N)cc1
reaction energy: 51.8 ± 0.9 kcal/mol

reactant: CN(C)/C=C/CC(=O)O
product: CN(C)C1CCC(=O)O1
reaction energy: -8.5 ± 0.6 kcal/mol

reactant: CN(C)/C=C/CC(=O)O
product: C=CCN(C)C.O=C=O
reaction energy: 1.0 ± 0.6 kcal/mol

reactant: CN(C)/C=C/CC(=O)O
product: CN(C)[C@H]1C=C[C@@H](O)O1
reaction energy: 17.0 ± 0.6 kcal/mol

reactant: CN(C)/C=C/CC(=O)O
product: CN(C)/C=C/C=C(O)O
reaction energy: 21.8 ± 0.6 kcal/mol

reactant: CN(C)/C=C/CC(=O)O
product: C/C=C/N(C)C.O=C=O
reaction energy: -5.0 ± 0.6 kcal/mol

reactant: CN(C)/C=C/CC(=O)O
product: CN(C)/C=C/C=C=O.O
reaction energy: 35.2 ± 0.6 kcal/mol

reactant: CN(C)/C=C/CC(=O)O
product: C=CC(C(=O)O)N(C)C
reaction energy: 6.8 ± 0.6 kcal/mol